Easiest reactions found, calculated (gas phase, no zero-point energy; reactants and products apart; from a machine-learned potential)

**C#CCN=C=O.NO**
→ C#CCNC(=O)ON: Ea = 32 ± 1 kcal/mol; energy change -24 ± 1 kcal/mol
→ C#CC/N=C(/O)ON: Ea = 43 ± 1 kcal/mol; energy change -3 ± 1 kcal/mol
→ NO/C=C/CN=C=O: Ea = 47 ± 1 kcal/mol; energy change -33 ± 1 kcal/mol
→ C=C(CN=C=O)ON: Ea = 47 ± 1 kcal/mol; energy change -35 ± 1 kcal/mol

---

**C=CC=C.O=C=NCC1CO1**
→ C=CCCC(=O)/N=C/C1CO1: Ea = 39 ± 1 kcal/mol; energy change -11 ± 1 kcal/mol
→ C=C=CC/C(O)=N\CC1CO1: Ea = 59 ± 1 kcal/mol; energy change 8 ± 1 kcal/mol
→ C=C[C@@H](C)[C@H](N=C=O)[C@@H]1CO1: Ea = 84 ± 1 kcal/mol; energy change -23 ± 1 kcal/mol

---

**BC.O=C=NCc1cccs1**
→ CBO/C=N\Cc1cccs1: Ea = 12 ± 1 kcal/mol; energy change -41 ± 1 kcal/mol

---

**C#CC(N)(N)CC(=C)Br**
→ C=C(Br)CC=C=C(N)N: Ea = 30 ± 1 kcal/mol; energy change -7 ± 1 kcal/mol
→ C#CC(=N)N.C=C(C)Br: Ea = 41 ± 1 kcal/mol; energy change 9 ± 1 kcal/mol
→ C#CC(=N)CC(=C)Br.N: Ea = 55 ± 1 kcal/mol; energy change 10 ± 1 kcal/mol
→ Br.C#CCC(N)(N)C#C: Ea = 67 ± 1 kcal/mol; energy change 31 ± 1 kcal/mol
→ C=C1C=C(Br)CC1(N)N: Ea = 73 ± 1 kcal/mol; energy change -38 ± 1 kcal/mol

---

**C[BH2-][O+]1CC1S(C)=O**
→ CBOC(C)S(C)=O: Ea = 40 ± 1 kcal/mol; energy change -69 ± 1 kcal/mol
→ CBOCCS(C)=O: Ea = 40 ± 1 kcal/mol; energy change -66 ± 1 kcal/mol
→ C=CS(C)=O.CBO: Ea = 46 ± 1 kcal/mol; energy change -53 ± 1 kcal/mol
→ C[BH2-][O+]1C[C-]1[S+](C)O: Ea = 49 ± 1 kcal/mol; energy change 43 ± 1 kcal/mol
→ [CH2-][S+](O)C1C[O+]1[BH2-]C: Ea = 54 ± 1 kcal/mol; energy change 31 ± 1 kcal/mol

---

**BOC(SC)/C(C)=C(\O)CC**
→ CCC(=[OH+])/C(C)=C/O[BH2-]SC: Ea = 22 ± 1 kcal/mol; energy change 10 ± 1 kcal/mol
→ BO.CCC(=O)/C(C)=C/SC: Ea = 25 ± 1 kcal/mol; energy change 0 ± 1 kcal/mol
→ B=O.CCC(O)/C(C)=C\SC: Ea = 40 ± 1 kcal/mol; energy change -2 ± 1 kcal/mol
→ BOC(SC)C(=C)C(=C)O.C: Ea = 83 ± 2 kcal/mol; energy change 23 ± 1 kcal/mol

---

**CN=C=O.c1ccoc1**
→ CN1C(=O)[C@@H]2C=C[C@H]1O2: Ea = 39 ± 1 kcal/mol; energy change 5 ± 1 kcal/mol
→ C/N=C1/O[C@@H]2C=C[C@H]1O2: Ea = 41 ± 1 kcal/mol; energy change 22 ± 1 kcal/mol
→ C=NC(=O)C1C=COC1: Ea = 48 ± 1 kcal/mol; energy change 9 ± 1 kcal/mol
→ C=NC(=O)C1CC=CO1: Ea = 49 ± 1 kcal/mol; energy change 10 ± 1 kcal/mol
→ CN1C(=O)[C@@H]2C=CO[C@@H]21: Ea = 64 ± 1 kcal/mol; energy change -3 ± 1 kcal/mol

---

**NC1=CC(F)SC1**
→ F.Nc1ccsc1: Ea = 44 ± 1 kcal/mol; energy change -3 ± 1 kcal/mol
→ NC1(F)C=CSC1: Ea = 44 ± 1 kcal/mol; energy change -2 ± 1 kcal/mol
→ N=C1CSC(F)C1: Ea = 69 ± 1 kcal/mol; energy change 1 ± 1 kcal/mol